Computed activation energies (electronic energies, gas phase; ±0.03 eV)

Reactions of CCC(=O)[C@@H](PC)[C@H](C)O
  CC/C(O)=C/C(C)OPC   barrier 2.19 eV
  C=P.CC/C(O)=C/C(C)O   barrier 2.25 eV
  CC/C(O)=C(/PC)C(C)O   barrier 3.03 eV
  C=C.CP[C@H](C=O)[C@H](C)O   barrier 3.74 eV
  C.CCC(=O)C(C=O)PC   barrier 4.00 eV